Computed reactions, easiest found (gas phase, electronic energies; products apart)

C/C=C/CC(S)OCC
→ C/C=C/CC=S.CCO: activation energy 38.8 ± 0.6 kcal/mol, reaction energy 17.5 ± 0.6 kcal/mol
→ CCO[C@@H]1CC[C@@H](C)S1: activation energy 58.0 ± 0.6 kcal/mol, reaction energy -19.0 ± 0.6 kcal/mol
→ C/C=C/C.CCOC=S: activation energy 79.5 ± 0.6 kcal/mol, reaction energy 9.5 ± 0.6 kcal/mol
CC(C)(C#CO)C1CO1
→ CC1(C)C(=C=O)C1CO: activation energy 50.9 ± 0.4 kcal/mol, reaction energy -27.2 ± 0.4 kcal/mol
→ CC(=O)C(C)(C)C#CO: activation energy 60.9 ± 2.0 kcal/mol, reaction energy -27.8 ± 0.4 kcal/mol
→ CC(C)(C=C=O)C1CO1: activation energy 61.4 ± 0.4 kcal/mol, reaction energy -31.1 ± 0.4 kcal/mol
→ CC(C)(C#CO)CC=O: activation energy 62.9 ± 2.0 kcal/mol, reaction energy -21.3 ± 0.4 kcal/mol